Computed reactions, easiest found (electronic energies, gas phase; reactants and products apart; machine-learned potential)

{"reactant": "S[C@]12CC[C@H]1CS2", "reactions_kcal_mol": [{"product": "S=C1CCC1CS", "barrier": 40.0, "reaction_energy": -2.4, "error": 0.5}, {"product": "SCC1CC=C1S", "barrier": 48.6, "reaction_energy": 3.9, "error": 2.1}, {"product": "C=CCCC(=S)S", "barrier": 51.9, "reaction_energy": -8.3, "error": 0.5}, {"product": "S=C1CCCCS1", "barrier": 60.3, "reaction_energy": -27.4, "error": 0.5}, {"product": "CCC1CSC1=S", "barrier": 66.3, "reaction_energy": -17.9, "error": 0.5}]}

{"reactant": "CC(=O)C#CC1OCC1=O", "reactions_kcal_mol": [{"product": "CC1=C=C=COCC(=O)O1", "barrier": 46.0, "reaction_energy": 10.5, "error": 0.7, "type": "[1,5] shift of a group"}, {"product": "CC(=O)C1=C=COCC1=O", "barrier": 49.0, "reaction_energy": 1.8, "error": 0.4, "type": "[1,3] shift of a group"}, {"product": "CC(=O)C#CC1=C(O)CO1", "barrier": 74.1, "reaction_energy": 11.1, "error": 0.5}]}

{"reactant": "CC(=O)[BH-]1C2C(=S)C[S+]12", "reactions_kcal_mol": [{"product": "CC(=O)C1BSCC1=S", "barrier": 26.5, "reaction_energy": -33.9, "error": 2.1}, {"product": "C=[S+][BH-](C=C=S)C(C)=O", "barrier": 43.5, "reaction_energy": 18.5, "error": 2.1}, {"product": "CC(=O)B1C2C([S-])C[S+]12", "barrier": 52.6, "reaction_energy": 51.2, "error": 0.7, "type": "hydrogen shift"}, {"product": "C=C=S.CC(=O)[BH-]1C=[S+]1", "barrier": 62.5, "reaction_energy": 44.0, "error": 2.1, "type": "retro-[2+2] cycloaddition"}, {"product": "CC(=O)BC1=C(S)CS1", "barrier": 65.3, "reaction_energy": 11.7, "error": 0.6}]}

{"reactant": "Cc1nn(C)[nH]s[nH]1.ClC#CN1CO1", "reactions_kcal_mol": [{"product": "C=C1NSNN(C)N1/C(Cl)=C/N1CO1", "barrier": 41.2, "reaction_energy": -28.4, "error": 1.0, "type": "addition"}]}

{"reactant": "C[C@H]1CPC(O)(O)[C@]1(C)O", "reactions_kcal_mol": [{"product": "C[C@H]1CPC(=O)[C@]1(C)O.O", "barrier": 48.9, "reaction_energy": 7.2, "error": 0.7, "type": "loss of water"}, {"product": "C[C@H]1CP=C(O)[C@]1(C)O.O", "barrier": 61.0, "reaction_energy": 11.2, "error": 0.7, "type": "loss of water"}, {"product": "C[C@H]1CP(O)[C@@H](O)[C@]1(C)O", "barrier": 64.7, "reaction_energy": -13.2, "error": 0.7}, {"product": "CC1=C(C)C(O)(O)PC1.O", "barrier": 72.7, "reaction_energy": 12.8, "error": 0.7, "type": "loss of water"}]}

{"reactant": "CC(C)NC(O)O", "reactions_kcal_mol": [{"product": "CC(C)N.O=CO", "barrier": 34.4, "reaction_energy": 1.4, "error": 0.5, "type": "loss of formic acid"}, {"product": "CC(C)NC=O.O", "barrier": 35.8, "reaction_energy": -4.7, "error": 0.5, "type": "loss of water"}, {"product": "CC(C)/N=C\\O.O", "barrier": 49.9, "reaction_energy": 10.7, "error": 0.5, "type": "loss of water"}, {"product": "CC(C)/N=C/O.O", "barrier": 53.4, "reaction_energy": 6.7, "error": 0.5, "type": "loss of water"}, {"product": "CC(C)NC(=O)O.[H][H]", "barrier": 69.0, "reaction_energy": -1.8, "error": 0.5, "type": "loss of hydrogen"}, {"product": "C=CC.NC(O)O", "barrier": 78.5, "reaction_energy": 19.5, "error": 0.5, "type": "loss of propene"}, {"product": "CC(C)O.N=CO", "barrier": 90.6, "reaction_energy": 12.9, "error": 0.5}]}